Lowest calculated barriers found (gas phase, no zero-point energy; reactants and products apart; ±0.5 kcal/mol)

CCSC(=N)CC
* C=C.CCC(N)=S, activation energy 47.9 kcal/mol, ΔE 16.8 kcal/mol  (loss of ethylene)
* CCC#N.CCS, activation energy 59.8 kcal/mol, ΔE 9.1 kcal/mol
* C/C=C(\N)SCC, activation energy 69.7 kcal/mol, ΔE 6.2 kcal/mol  ([1,3] hydrogen shift)
* C=C.CCC(=N)S, activation energy 75.7 kcal/mol, ΔE 27.5 kcal/mol  (loss of ethylene)
* CC=C=N.CCS, activation energy 75.9 kcal/mol, ΔE 36.5 kcal/mol
* CC.CCSC#N, activation energy 100.9 kcal/mol, ΔE 12.6 kcal/mol  (loss of ethane)
N/C=C(/S)CO.NC1=CNO1
* N/C=C(/S)CO.N=C=CNO, activation energy 34.4 kcal/mol, ΔE 1.2 kcal/mol